Computed reactions, easiest found (gas phase, electronic energies; relative to separate molecules; from a machine-learned potential, ±4 kJ/mol)

reaction, barrier, reaction energy (kJ/mol)
CC(=S)/N=C/N.NC=C=NCCl >> CC1=N[C@@H](N)/C(=N/CCl)[C@H](N)S1  61  -151